Computed reactions, easiest found (gas phase, electronic energies; products apart; closed-shell steps only)

reaction, barrier, reaction energy (kcal/mol)
CC(=O)N/C=C(\F)C(C)Cl >> C/C(O)=N\C=C(/F)C(C)Cl  47 ± 1  13 ± 1
CC(=O)N/C=C(\F)C(C)Cl >> C=C(O)N/C=C(\F)C(C)Cl  69 ± 1  25 ± 1
CC(=O)N/C=C(\F)C(C)Cl >> CC(=O)NC[C@]1(F)C[C@@H]1Cl  83 ± 2  13 ± 1
CC(=O)N/C=C(\F)C(C)Cl >> C=C=O.C[C@H](Cl)[C@@H](F)C=N  85 ± 1  42 ± 1
CC(=O)N/C=C(\F)C(C)Cl >> C.CC(Cl)/C(F)=C/N=C=O  88 ± 1  20 ± 1
CC1=NOC2NN(C1)S2 >> CC1=NOC=[NH+]N([S-])C1  29 ± 1  15 ± 1
CC1=NOC2NN(C1)S2 >> CC1=NOC([S-])[NH+]=NC1  32 ± 2  6 ± 1
CC1=NOC2NN(C1)S2 >> C/C(CN1N=CS1)=N/O  48 ± 1  -8 ± 1
CC1=NOC2NN(C1)S2 >> CC(CN1N=CS1)N=O  49 ± 1  9 ± 1
CC1=NOC2NN(C1)S2 >> C/C(CN=S)=N/OC=N  50 ± 2  -13 ± 2
C=C(C)/C(=C\C(C)O)CN >> C/C=C/C(CN)=C(/C)CO  58 ± 1  2 ± 1
C=C(C)/C(=C\C(C)O)CN >> C[C@H]1C=C(CN)[C@@H](C)CO1  65 ± 1  -12 ± 1
C=C(C)/C(=C\C(C)O)CN >> C=C(C)[C@H](CN)[C@H]1O[C@@H]1C  75 ± 1  11 ± 1
C#CC(=N)/C(C)=C/C >> C=CC1(C)C(=C)C1=N  63 ± 1  21 ± 1
C#CC(=N)/C(C)=C/C >> C#C/C(N)=C(\C)C=C  67 ± 1  2 ± 1
C#CC(=N)/C(C)=C/C >> C=C=C=N.CC#CC  77 ± 1  47 ± 1
C#CC(=N)/C(C)=C/C >> C=C1N=C1/C(C)=C/C  90 ± 1  13 ± 1
B[Si@]1(N)N=CC[C@H]1O >> N[Si@]12BN1CC[C@H]2O  18 ± 1  -10 ± 1
COC(C)(C)C1=C(C)CCO1 >> C=C(C)C1=C(C)CCO1.CO  67 ± 1  16 ± 1
COC(C)(C)C1=C(C)CCO1 >> C/C=C(/C)C(=O)C(C)(C)OC  70 ± 1  -1 ± 1
COC(C)(C)C1=C(C)CCO1 >> C.C=C1CCO/C1=C(\C)OC  84 ± 2  22 ± 1